Calculated relative energies of isomers, kcal/mol (gas phase, electronic energies; best shapes found; from a machine-learned potential)

isomer,energy
N=CN1PCOB1O,0.0
OB1OCPC2NN12,54.3 ± 0.6
C=PC1NN1B(O)O,56.9 ± 0.6
C=[PH]1OB(O)N2NC21,60.1 ± 0.6
OB1NNC#[PH]CO1,74.5 ± 0.6

isomer,energy
C[C@@H]1C[C@@]2(C1)OC=CC2=O,0.0
C=C1O[C@@]2(C[C@H](C)C2)C1=O,24.4 ± 0.4
C#CC(=O)C(=O)CC(C)C,26.2 ± 0.4
C#CC(=O)[C@@]1(O)C[C@H](C)C1,34.5 ± 0.4

isomer,energy
C/C=C/C=C=C(C)C(C)=S,0.0
C/C=C/C#C/C(C)=C(\C)S,3.3 ± 0.7
CC1=C=C=C[C@H](C)[C@@]1(C)S,44.8 ± 0.7

isomer,energy
CC1CC=C[SiH2]1,0.0
C=C1[SiH2]CC1C,18.0 ± 0.4
C[C@]12C[C@H]1C[SiH2]2,21.3 ± 0.4
CC1=[SiH]CCC1,22.6 ± 0.4

isomer,energy
CC(=O)C(S)=C=CF,0.0
CC1OC(F)=C=C1S,21.7 ± 0.6
CC(O)C(=S)C#CF,26.4 ± 0.6
C[C@H]1O[C@]1(S)C#CF,44.5 ± 0.6

isomer,energy
C/C=C/C(C)(C)CC(=O)Br,0.0
C/C=C1\OC(Br)CC1(C)C,2.4 ± 0.7
CCC1(Br)OC=CC1(C)C,5.5 ± 0.7
CC(Br)C1=[O+][CH-]CC1(C)C,49.9 ± 2.1

isomer,energy
C=C(CC)C(C)=C=O,0.0
C=C1C(=O)CC1CC,2.6 ± 0.3
OC1=C2CCCC2C1,11.2 ± 0.3
C=C=C(O)C/C=C/C,25.6 ± 0.3
C=C=C(O)C/C=C\C,26.9 ± 0.3

isomer,energy
CNC1=N/C(=C(/N)O)C1C,0.0
C/N=C1/N/C(=C(/N)O)C1C,2.6 ± 0.7
C[N-]C1=C(C)/C(=C(\N)O)[NH2+]1,39.8 ± 0.7

isomer,energy
C=CNC(=O)F,0.0
C/C=N\C(=O)F,6.7 ± 0.4
FC1N=CCO1,17.9 ± 0.4
O=C/N=C\CF,27.6 ± 0.4
C=C=NC(O)F,34.0 ± 0.4
C=CN1OC1F,76.1 ± 0.4

isomer,energy
NCC(O)(F)C(=O)O,0.0
NCC(O)(O)C(=O)F,6.1 ± 0.6
NCC(=O)C(O)(O)F,10.4 ± 0.6
N/C=C(\O)C(O)(O)F,16.4 ± 0.6
NC[C@]1(O)O[C@]1(O)F,30.4 ± 0.6